[1,5] hydrogen shift, calculated reaction energy (gas phase, no zero-point energy; closed-shell steps only; from a machine-learned potential, ±3 kJ/mol)

reaction energy in kJ/mol
- C=C(N)/C(C)=C(/C)NC → C/N=C(C)/C(C)=C(\C)N: -20
- COCC/C=C1/C=CC=[S+]1 → C=[O+]CCCc1cccs1: 66
- COCC1C=C[NH+]=C1C(F)(F)F → C=[O+]C[C@H]1C=CN[C@@H]1C(F)(F)F: 103
- CC1=CC=C(F)C1O → CC1C=CC(F)=C1O: -17
- CC(C)=C(Br)C1=CC(=O)C1 → C=C(C)C(Br)=C1CC(=O)C1: 16
- C=CC#C/C(=N\C)OC → C=CC=C=C(N=C)OC: 42
- C=C1CN(C)C/C1=N/C → C=[N+]1CC(C)=C([N-]C)C1: 177
- O=C1CC=C2CC=C1C2Cl → OC1=C2C=CC(=CC1)C2Cl: 81
- O=NC1=C(CBr)CNN1 → O/N=c1\[nH][nH]cc1CBr: -119
- C=C1N[SiH2]CC(C)=C1C → C=C1C[SiH2]NC(C)=C1C: -4